Loss of ethanol, calculated (gas phase, electronic energies; products apart; closed-shell steps only)

(reaction energy; kJ/mol)
- CCON(S)C(C)C → CC(C)N=S.CCO: -17 ± 9
- CCOC(C)(O)C(C)=N → CC(=N)C(C)=O.CCO: 54 ± 3
- CCOC(=O)CNO → CCO.O=C1CNO1: 112 ± 2
- CCONC(C)C → CC(C)=N.CCO: -96 ± 2
- CCOCC(C)(C)O → CCC(C)=O.CCO: 21 ± 1
- CCOC(=S)C(C)C → CC(C)=C=S.CCO: 145 ± 2